Easiest computed reactions found for O=C1C=C(C(=O)O)C(=O)O1, by partner (gas phase, electronic energies; relative to separate molecules)

| partner | products | barrier (kcal/mol) | reaction energy (kcal/mol) |
|---|---|---|---|
| nitrone | CN1C[C@@]2(C(=O)O)C(=O)OC(=O)[C@H]2O1 | 4.0 ± 1.0 | -29.6 ± 1.0 |
| cyclopentadiene | O=C1OC(=O)[C@@]2(C(=O)O)[C@@H]3C=C[C@@H](C3)[C@@H]12 | 5.3 ± 0.6 | -31.9 ± 0.6 |
| ozone | O=C1OC(=O)[C@@]2(C(=O)O)OOO[C@@H]12 | 7.0 ± 0.5 | -42.4 ± 0.5 |
| dimethylborane | CB(C)C1(C(=O)O)CC(=O)OC1=O | 7.3 ± 0.9 | -37.1 ± 0.9 |
| 1-methoxybutadiene | CO[C@@H]1C=CC[C@@]2(C(=O)O)C(=O)OC(=O)[C@@H]12 | 11.6 ± 0.6 | -40.0 ± 0.6 |
| borane | BOC(=O)/C=C(\C=O)C(=O)O | 13.2 ± 0.8 | -34.3 ± 0.8 |
| hydrogen bromide | O=C1OC(=O)C(Br)C1=C(O)O | 14.1 ± 0.8 | -9.6 ± 0.8 |
| acetic acid | CC(O)(O)OC(=O)C1=CC(=O)OC1=O | 14.8 ± 0.6 | 2.9 ± 0.6 |
| vinyl alcohol | O=CC[C@@H]1C(=O)OC(=O)[C@H]1C(=O)O | 18.5 ± 0.6 | -33.9 ± 0.5 |
| hydrogen chloride | O=C1OC(=O)C(Cl)C1=C(O)O | 18.7 ± 0.8 | -6.3 ± 0.8 |
| hydrogen sulfide | O=C1OC(=O)C(S)C1=C(O)O | 21.1 ± 0.8 | -11.7 ± 0.8 |
| hydroxylamine | O=C1C=C(C(=O)O)C(O)(NO)O1 | 27.7 ± 0.9 | -10.3 ± 0.8 |
| hydrogen fluoride | O=C1OC(=O)C(F)C1=C(O)O | 28.4 ± 0.8 | -0.2 ± 0.8 |
| methanol | COC(O)(O)C1=CC(=O)OC1=O | 35.2 ± 0.5 | -4.5 ± 0.5 |
| ethanol | CCO[C@@H]1C(=O)OC(=O)[C@H]1C(=O)O | 39.2 ± 0.5 | -13.2 ± 0.5 |